Addition, calculated (gas phase, no zero-point energy; relative to separate molecules; closed-shell steps only; machine-learned potential, ±0.8 kcal/mol)

barrier in kcal/mol
C1NSS1.C=C=C(O)CN | C=CC(O)(CN)N1CSS1 | 36
CC=C=C(O)F.CNC1ON1C | C/C=[C-]\C(O)(F)[NH+](C)C1ON1C | 28
C/C(=C/O)N1C=CO1.NCNOCN | CC(CO)(NCNOCN)N1C=CO1 | 61
NCOC(N)O.O/N=C/CSS | NCO[C@H](N)O[C@@H](CSS)NO | 54
C=C(N)C(N)=O.CCOP(F)F | C=C(N)C(N)(O)CCOP(F)F | 83
C=C(Cl)OCC.CSC(=S)S | CCOC(Cl)CSC(=S)SC | 30